Calculated reactions, lowest barriers found (gas phase, electronic energies; products apart; ±3 kJ/mol)

From O=C=C(/C=N/O)C(O)O

| product | reaction energy (kJ/mol) | barrier (kJ/mol) | kind |
|---|---|---|---|
| O.O=C=C(C=O)/C=N/O | +21 | 186 | loss of water |
| O=CO.OC#C/C=N/O | +141 | 195 | loss of formic acid |
| O=C=C/C=N/O.O=CO | +4 | 243 | loss of formic acid |
| N#CC(=C=O)C(O)O.O | -116 | 261 | loss of water |